Loss of carbon monoxide, calculated barrier and reaction energy (electronic energies, gas phase; products apart; closed-shell steps only; from a machine-learned potential)

barrier, reaction energy in kJ/mol
C#CC1(C=O)OC(=O)CS1 → C=C=C1OC(=O)CS1.[C-]#[O+]: 179 ± 3, -14 ± 3
CCC(OC=O)C(=O)O → CCC(O)C(=O)O.[C-]#[O+]: 290 ± 2, 38 ± 2
NC(=C=O)C1CO1 → N=CC1CO1.[C-]#[O+]: 314 ± 2, -34 ± 2
O=C1[SiH2]C=C1O → OC1=C[SiH2]1.[C-]#[O+]: 212 ± 2, 115 ± 2
C=CPC(=O)Cl → C=CPCl.[C-]#[O+]: 147 ± 2, -28 ± 2
O=C(F)C(=O)C#CC1CC1 → O=C(F)C#CC1CC1.[C-]#[O+]: 203 ± 3, -8 ± 3
CCS[C@H]1SC(=O)[C@H]1C → CCS[C@H]1S[C@H]1C.[C-]#[O+]: 301 ± 9, 63 ± 3
O=CO[C@H]1CCC[C@@H]1C=O → O=C[C@H]1CCC[C@@H]1O.[C-]#[O+]: 301 ± 2, 52 ± 2
CC1(C)CNBC(=O)C1 → CC1(C)CBNC1.[C-]#[O+]: 172 ± 3, 12 ± 3
C/N=C(/C=O)SC → CN[C]SC.[C-]#[O+]: 235 ± 2, 132 ± 2